Computed activation energies (gas phase, electronic energies; relative to separate molecules; ±0.9 kcal/mol)

{
  "reactant": "COCN1C=CS1.OC#CC#CF",
  "reactions_kcal_mol": [
    {
      "product": "COCN1S[C@H]2C(F)=C=C=C(O)[C@H]21",
      "barrier": 16.3,
      "type": "[4+2] cycloaddition"
    },
    {
      "product": "COCN1C=CS1.O=C=CC#CF",
      "barrier": 16.7,
      "type": "hydrogen shift, carried by another molecule"
    },
    {
      "product": "COCN1S[C@H]2C(O)=C=C=C(F)[C@H]21",
      "barrier": 23.4,
      "type": "[4+2] cycloaddition"
    }
  ]
}